Calculated barriers (gas phase, electronic energies; relative to separate molecules; machine-learned potential)

Start: CC=C=CCO.CNC(=S)CCl
- C=C/C(=C\CO)SC(CCl)NC: Ea = 37.5 ± 2.2 kcal/mol
- CN[C@@](S)(CCl)[C@@H](C)C#CCO: Ea = 41.5 ± 0.9 kcal/mol
- CC/C(=C\CO)S/C(CCl)=N\C: Ea = 42.7 ± 0.9 kcal/mol
- C/N=C(\S)CCl.CC#CCCO: Ea = 53.0 ± 0.9 kcal/mol

Start: O[C@@]12OC[C@@H](S1)[C@@H]2Br
- O=C1OC[C@@H](S)[C@@H]1Br: Ea = 34.0 ± 0.6 kcal/mol
- OC1=C(Br)C(S)CO1: Ea = 40.2 ± 0.6 kcal/mol
- O/C(=C/Br)OCC=S: Ea = 40.4 ± 0.7 kcal/mol
- O=C(O)[C@@H](Br)[C@H]1CS1: Ea = 40.6 ± 0.6 kcal/mol
- O=C1S[C@H](CO)[C@@H]1Br: Ea = 52.2 ± 0.6 kcal/mol

Start: CCOC(F)(Cl)/N=C\S
- CCO/C(F)=N\C=S.Cl: Ea = 13.6 ± 0.6 kcal/mol
- CCO/C(Cl)=N\C=S.F: Ea = 24.6 ± 0.6 kcal/mol
- CCO.F/C(Cl)=N\C=S: Ea = 31.4 ± 0.6 kcal/mol
- CCO/C(F)=N\C(S)Cl: Ea = 34.6 ± 0.6 kcal/mol
- CC=O.F/C(Cl)=N/CS: Ea = 55.7 ± 0.6 kcal/mol
- CC=O.F/C(Cl)=N\CS: Ea = 56.3 ± 0.6 kcal/mol
- CCF.O=C(Cl)/N=C\S: Ea = 69.0 ± 0.6 kcal/mol

Start: CC(C)(C)/[O+]=C/Cc1cccs1
- CC(C)C/[O+]=C/Cc1cccs1: Ea = 37.9 ± 0.8 kcal/mol